[1,2] shift of a group, calculated barrier and reaction energy (gas phase, no zero-point energy; closed-shell steps only; from a machine-learned potential)

barrier, reaction energy in kJ/mol
CCPN(F)NS/C=C/O | CC[PH](F)=NNS/C=C/O | 50 ± 3 | -225 ± 3
N[C@]12COC[C@H](C1)C2=S | [NH2+]=C1COC[C@@H]2C[C@]12[S-] | 85 ± 3 | 50 ± 3
C/N=C\C[N+](=O)[O-] | C/N=C\CON=O | 266 ± 2 | 8 ± 2
C/N=C/C[N+](=O)[O-] | C/N=C/CON=O | 267 ± 2 | 8 ± 2
CCC/C(CN)=N/C | [CH2-][NH2+]/C(CCC)=N\C | 304 ± 2 | 272 ± 2
N[C@]1(F)C[C@@H]2CCCN[C@@]21F | NC1(F)CC2CCC[NH+]2[C-]1F | 405 ± 9 | 168 ± 3